Computed reactions, easiest found (gas phase, electronic energies; products apart; closed-shell steps only)

Reactant: CN(O)C1(F)OCSS1
Product: C=S=S.CN(O)C(=O)F
Barrier: 29 ± 1 kcal/mol
Reaction energy: 11 ± 1 kcal/mol

Reactant: CN(O)C1(F)OCSS1
Product: C=NC1(F)OCSS1.O
Barrier: 64 ± 1 kcal/mol
Reaction energy: -20 ± 1 kcal/mol

Reactant: CON1[C@H]2CCC[C@]21C
Product: COC1(C)CCCC=N1
Barrier: 48 ± 2 kcal/mol
Reaction energy: -47 ± 1 kcal/mol

Reactant: CON1[C@H]2CCC[C@]21C
Product: C=C1CCCC1NOC
Barrier: 55 ± 1 kcal/mol
Reaction energy: -6 ± 1 kcal/mol

Reactant: CON1[C@H]2CCC[C@]21C
Product: C[C@@]12CCC[C@@H]1N2CO
Barrier: 83 ± 2 kcal/mol
Reaction energy: -37 ± 1 kcal/mol